[3,3] sigmatropic shift, calculated reaction energy (electronic energies, gas phase; closed-shell steps only)

reaction energy in eV
C[C@H]1C(=O)C[C@H]1/C=C/F → C/C=C1/CC=CC(F)O1: -0.46 ± 0.03
C=C1CCC(=C=S)OC1 → C=C1CCC(=O)C(=S)C1: -1.24 ± 0.03
C=CN(O)SC#N → O/N=C/CN=C=S: -1.09 ± 0.02
C=NC(C)(NC)OC=O → CN/C(C)=N/COC=O: -0.48 ± 0.03
N#CCC(Cl)N=S → C=C=NS/N=C\Cl: 0.51 ± 0.09
C=CN(O)SC#N → O/N=C\CN=C=S: -1.11 ± 0.02
C/C=C1/SC1N=C=O → CC(OC#N)C1=CS1: 2.16 ± 0.03
C=C[C@H]1C(=S)[C@@H]1C → C/C=C1\C=CCS1: -1.68 ± 0.02
C=CC(F)N(/C=C\F)C(C)=O → CC(=O)/N=C/C(F)C/C=C/F: -0.04 ± 0.03
CC#CC1(OC=O)CN1 → CC(=C=C1CN1)OC=O: 0.54 ± 0.03
C=C1NN(C)C(O)=C1CC → CCC1(/C(O)=N/C)CC1=N: 0.21 ± 0.03
C=C1OC(C)C1=C=S → C/C=C1\C(=O)CC1=S: -1.02 ± 0.03